Ring closure (ring of 4): 12 computed examples (electronic energies, gas phase; closed-shell steps only)

(reaction energy; kcal/mol)
- C=CC(=C)C(C)(O)F → CC(O)(F)C1=CCC1: 8.3 ± 0.6
- C=C(OC)/C(=C/C)ON → COC1=C(ON)C(C)C1: 7.5 ± 0.6
- C=C1N=CCC(C)=C1NN → C=C1N=CCC2(C)[NH2+]N[C-]12: 77.8 ± 0.7
- CCC(=C=O)/C=C(/C)N → CCC1=CC(C)(N)C1=O: 2.0 ± 0.7
- C=C1CCC(=C)C(=C)C1 → C=C1CCC2=C(CC2)C1: 9.0 ± 0.4
- C=C(Cl)C(=S)S → SC1=C(Cl)CS1: 4.9 ± 0.4
- O=C=C(Br)C1=C(F)CCCC1 → O=C1C(Br)=C2CCCCC12F: -4.5 ± 0.8
- Cc1cccc([N+](=O)[O-])c1 → CC1=CC2=[N+]([O-])OC2C=C1: 55.6 ± 0.8
- C/C(C=N)=C\N → CC1=CNC1N: 23.1 ± 0.4
- C=NC(=N)C(C)(C)C → CC(C)(C)C1=NCN1: 7.9 ± 0.6
- C/C=C\C(C)=C=N → CC1=CC(C)C1=N: -5.0 ± 0.5
- C=C1CCCC=C1Cl → ClC1=C2CCCC1C2: 51.8 ± 0.6